Computed reactions and their energies (gas phase, no zero-point energy; relative to separate molecules; ±0.7 kcal/mol)

NO.O=C/C=C/c1ccco1

| product | reaction energy (kcal/mol) | kind |
|---|---|---|
| O/C=C\C(NO)c1ccco1 | -10 | addition |
| ONC(O)/C=C/c1ccco1 | -10 | addition |
| O=CC/C=C1/OC=CC1NO | 3 | addition |

* * *

CC(=O)C/C=C/C=O.NO

| product | reaction energy (kcal/mol) | kind |
|---|---|---|
| CC(=O)CC(/C=C\O)ON | -11 | addition |
| CC(=O)C/C=C/C(O)NO | -11 | addition |
| CC(O)(C/C=C/C=O)NO | -12 | addition |
| CC(=O)CC(CC=O)ON | -15 | addition |

* * *

NO.O=C/C=C/C1CO1

| product | reaction energy (kcal/mol) | kind |
|---|---|---|
| O/C=C\[C@H](NO)[C@@H]1CO1 | -13 | addition |
| ON[C@H](O)/C=C/[C@@H]1CO1 | -11 | addition |
| NO[C@H](CC=O)[C@@H]1CO1 | -14 | addition |
| O=C[C@H](C[C@H]1CO1)NO | -17 | addition |